Calculated reaction path (electronic energies, gas phase; machine-learned potential, ±0.6 kcal/mol)

CSCC(N)(O)C#N → CSCC(=O)C#N.N (loss of ammonia)

Start (Å)
C 1.221 0.224 0.406
O 2.130 -0.791 0.072
N 0.779 0.039 1.767
C 0.128 0.175 -0.668
C 1.875 1.560 0.325
N 2.356 2.609 0.255
S -0.741 -1.409 -0.598
C -2.400 -0.830 -1.004
H 2.651 -0.959 0.864
H 0.426 0.896 2.168
H 0.047 -0.664 1.781
H -0.586 0.978 -0.483
H 0.584 0.321 -1.646
H -2.751 -0.102 -0.275
H -2.426 -0.403 -2.003
H -3.050 -1.701 -0.977

Saddle point (Å), 39 kcal/mol above the start
C 1.314 0.271 0.214
O 2.247 -0.684 0.064
N 0.920 -0.086 1.660
C 0.123 0.204 -0.743
C 1.831 1.675 0.235
N 2.225 2.763 0.259
S -0.677 -1.414 -0.610
C -2.363 -0.911 -1.005
H 1.835 -0.807 1.385
H 0.995 0.648 2.357
H 0.022 -0.567 1.688
H -0.607 0.983 -0.516
H 0.510 0.362 -1.748
H -2.734 -0.175 -0.295
H -2.419 -0.514 -2.015
H -2.978 -1.805 -0.943

Product (Å), 7 kcal/mol from the start
C 1.555 0.214 -0.375
O 2.233 -0.770 -0.241
N 0.600 0.092 2.316
C 0.126 0.235 -0.827
C 2.134 1.557 -0.147
N 2.582 2.615 -0.010
S -0.544 -1.434 -0.863
C -2.215 -0.991 -1.371
H 1.483 -0.374 2.482
H 0.404 0.647 3.138
H -0.101 -0.638 2.273
H -0.435 0.871 -0.143
H 0.097 0.689 -1.823
H -2.695 -0.355 -0.629
H -2.211 -0.496 -2.339
H -2.772 -1.921 -1.454

Changing bonds at start, saddle and product (Å; atoms numbered as listed): C1–N3 1.44, 1.54, 2.86; O2–H9 0.96, 1.39, 2.85; N3–H9 2.31, 1.20, 1.01